Isomers, calculated energies in kcal/mol (gas phase, no zero-point energy; best shapes found; from a machine-learned potential, ±0.6 kcal/mol)

C/C([O-])=N/CO  0.0
CC(=O)NC[O-]  10.2
C=C([O-])NCO  14.9
CC1([O-])NCO1  34.8
C=C(O)NC[O-]  37.9
CC(=O)N[CH-]O  48.6

CCC(O)(Cl)C(=N)N=O  0.0
CC/C(O)=C(/N=O)NCl  16.1
CCC(O)(Cl)C1=NON1  23.9
CCC(=O)C1(Cl)NON1  32.4

C=C/C(C)=C(/N)[C@H](C)[C@H](C)F  0.0
C/C=C(C)\C(N)=C(/C)C(C)F  0.1
C=C(/C(N)=C(/C)CC)C(C)F  3.4

COC(=P)C#CC1CCS1  0.0
COC(P)=C=C=C1CCS1  8.2
COC1PC1=C=C1CCS1  10.9